Calculated barriers (gas phase, electronic energies; relative to separate molecules; machine-learned potential)

# C#CC(=C)C#C.O=C=CCC=O

| product | barrier (kJ/mol) | kind |
|---|---|---|
| C#CC1(C#C)C[C@@H]2C[C@H]1C(=O)O2 | 82 ± 2 |  |
| C#CC(=C)C1=CC(CC=O)[C]O1 | 129 ± 2 | [3+2] cycloaddition |
| C#CC1=C=CC(CC=O)C(=O)C1 | 137 ± 2 | [4+2] cycloaddition |
| C#CC1=C=CC(=O)C(CC=O)C1 | 148 ± 2 | [4+2] cycloaddition |

# C#CC(=C)/N=C(/Cl)C#CC

| product | barrier (kJ/mol) | kind |
|---|---|---|
| C#CC1=NC(Cl)=C=C(C)C1 | 129 ± 3 | ring closure (ring of 6) |

# CN1[C@@H]2O[C@@]21C#N

| product | barrier (kJ/mol) | kind |
|---|---|---|
| C/N=C(/C#N)C=O | 55 ± 2 |  |
| C#N.CN1C2=C1O2 | 237 ± 2 | loss of hydrogen cyanide |

# C=C(Cl)C(CN)CC(O)O

| product | barrier (kJ/mol) | kind |
|---|---|---|
| C=C(Cl)C(CN)CC=O.O | 203 ± 3 | loss of water |
| C[C@@]1(Cl)O[C@H](O)C[C@H]1CN | 239 ± 3 |  |
| C=C(Cl)C(=C)CC(O)O.N | 257 ± 3 | loss of ammonia |
| C#CC(CN)CC(O)O.Cl | 291 ± 3 | loss of hydrogen chloride |
| C=C(Cl)C(/C=C/O)CN.O | 310 ± 3 | loss of water |
| NC[C@@H]1C[C@@H](O)OC[C@@H]1Cl | 318 ± 3 |  |
| C=C(Cl)C(C)CN.O=CO | 352 ± 3 | loss of formic acid |
| C=C(Cl)CCC(O)O.C=N | 451 ± 3 |  |

# OC1=CN=NC1

| product | barrier (kJ/mol) | kind |
|---|---|---|
| Oc1cn[nH]c1 | 132 ± 2 | [1,5] hydrogen shift |
| OC1C=NN=C1 | 135 ± 2 | [1,5] hydrogen shift |
| N#N.OC1=CC1 | 285 ± 9 | loss of nitrogen |
| O=C1CN=NC1 | 294 ± 2 | [1,3] hydrogen shift |
| C/N=N\C=C=O | 369 ± 2 |  |
| O=C1C=NNC1 | 412 ± 9 | [1,5] hydrogen shift |

# NCCOC1=C(Cl)C=CC1

| product | barrier (kJ/mol) | kind |
|---|---|---|
| NCCOC1=CCC=C1Cl | 147 ± 3 | [1,5] hydrogen shift |
| NCCOC1C=CC=C1Cl | 148 ± 3 | [1,5] hydrogen shift |
| Cl[C@@H]1C=CC[C@@]12NCCO2 | 201 ± 3 |  |
| NCCC1(Cl)C=CCC1=O | 234 ± 9 | [1,3] shift of a group |
| [NH3+]C[CH-]OC1=C(Cl)C=CC1 | 289 ± 3 | [1,3] hydrogen shift |
| ClC1=C[C@@H]2C[C@@H]1OCCN2 | 390 ± 3 |  |